[1,3] hydrogen shift, calculated reaction energy and barrier (gas phase, electronic energies; closed-shell steps only)

(reaction energy, barrier; kcal/mol)
COC1NCCC1=O>>COC1=C(O)CCN1  14.3 ± 0.6  87.7 ± 0.6
O=S(=O)(O)O[C@@H]1CCC[C@@H]1Br>>O=S(=O)([O-])[OH+][C@@H]1CCC[C@@H]1Br  12.6 ± 0.8  36.8 ± 0.8
CNCC(=O)CS>>CNC/C(O)=C\S  6.7 ± 0.5  65.9 ± 0.5
CP(C)(=O)[C@@H]1CCC[C@@H]1C=O>>CP(C)(O)=C1CCCC1C=O  33.6 ± 0.8  56.1 ± 0.8
CP(C)(=O)C1CCCC1>>CP(C)(O)=C1CCCC1  41.0 ± 0.6  60.5 ± 0.6
CC/C(C)=N\OC>>C=C(CC)NOC  15.0 ± 0.5  67.4 ± 0.5
C[C@H](N)C[C@@H](N)C(=O)[C@@H](C)S>>C[C@H](N)C/C(N)=C(\O)[C@@H](C)S  5.8 ± 0.8  73.9 ± 0.8
FCCC=C=C=CP>>FCCC=C=CC=P  -11.1 ± 0.6  49.1 ± 0.6
CCNC(O)(CC)NN>>CC[NH2+]C(O)(CC)[N-]N  44.6 ± 0.6  51.8 ± 0.6
CC(C)/N=C1\CCN1>>CC(C)NC1=NCC1  0.3 ± 0.6  59.4 ± 0.6
COC/C(=C\N)C(C)=O>>C=C(O)/C(=C/N)COC  16.9 ± 0.6  64.0 ± 0.6
C[C@@H]1NBC(=N)C(C)(C)[C@@H]1C>>C[C@@H]1NB=C(N)C(C)(C)[C@@H]1C  58.0 ± 2.1  84.1 ± 0.8
CSN/C(O)=N\C(C)Cl>>CSNC(=O)NC(C)Cl  -15.4 ± 0.6  29.1 ± 0.6
O=C[C@@H]1CC[C@H]1Cl>>O/C=C1\CCC1Cl  9.3 ± 0.5  72.6 ± 0.5
CP(C)(=O)C1CCCC1>>C=P(C)(O)C1CCCC1  35.6 ± 0.6  56.4 ± 0.6